Substituent effects on [R]COC(=O)OC with silane, calculated (electronic energies, gas phase; reactants and products apart; closed-shell steps only; lowest routes found; machine-learned potential, ±0.7 kcal/mol)

R = trimethylsilyl: COC(=O)OC[Si](C)(C)C.[SiH4] → C.C[Si](C)(C)COC(=O)O[SiH3]

R,barrier / kcal/mol,reaction energy / kcal/mol
trifluoromethyl,74.0,-41.4
methoxy,74.9,-41.3
2-thienyl,75.1,-41.9
trimethylsilyl,75.2,-42.0
cyclopropyl,75.7,-42.0
methyl,76.0,-42.0
trifluoromethoxy,76.2,-39.9
dimethylphosphino,76.7,-40.1
fluoro,76.8,-41.4
hydroxymethyl,77.4,-41.7